Computed reactions, easiest found (gas phase, electronic energies; reactants and products apart; closed-shell steps only)

{
  "reactant": "C=P.CC(=O)Oc1ccccn1",
  "reactions_kcal_mol": [
    {
      "product": "CC(=O)OC1=N[C@H]2C=C[C@@H]1CP2",
      "reaction_energy": -14,
      "barrier": 15,
      "error": 1,
      "type": "[4+2] cycloaddition"
    },
    {
      "product": "CC(=O)O[C@]12C=C[C@H](C=N1)PC2",
      "reaction_energy": -14,
      "barrier": 16,
      "error": 1,
      "type": "[4+2] cycloaddition"
    },
    {
      "product": "CC(=O)O[C@]12C=C[C@H](C=N1)CP2",
      "reaction_energy": -9,
      "barrier": 18,
      "error": 1,
      "type": "[4+2] cycloaddition"
    },
    {
      "product": "CC(=O)OC1=CC2C=CN1PC2",
      "reaction_energy": 1,
      "barrier": 29,
      "error": 1,
      "type": "[4+2] cycloaddition"
    },
    {
      "product": "C=PC1C=CCN=C1OC(C)=O",
      "reaction_energy": 2,
      "barrier": 40,
      "error": 1,
      "type": "addition"
    }
  ]
}

{
  "reactant": "C=[N+](C)[O-].FC(F)(F)c1ccccn1",
  "reactions_kcal_mol": [
    {
      "product": "CN1C[C@H]2C=NC(C(F)(F)F)=C[C@H]2O1",
      "reaction_energy": 0,
      "barrier": 23,
      "error": 1,
      "type": "[3+2] cycloaddition"
    },
    {
      "product": "CN1CN2C=CC=CC2(C(F)(F)F)O1",
      "reaction_energy": 0,
      "barrier": 28,
      "error": 1,
      "type": "cycloaddition"
    },
    {
      "product": "C=NOC1(C(F)(F)F)C=CC=CN1C",
      "reaction_energy": 5,
      "barrier": 73,
      "error": 1
    }
  ]
}

{
  "reactant": "CC(N)/N=C(/CN)CS",
  "reactions_kcal_mol": [
    {
      "product": "C[C@H](N)N[C@@]1(CS)CN1",
      "reaction_energy": 14,
      "barrier": 58,
      "error": 1
    },
    {
      "product": "C=C/N=C(/CN)CS.N",
      "reaction_energy": 17,
      "barrier": 76,
      "error": 1,
      "type": "loss of ammonia"
    }
  ]
}

{
  "reactant": "CCN/C=C(/CN)C(S)OO",
  "reactions_kcal_mol": [
    {
      "product": "CC/N=C/C(=C/S)CN.OO",
      "reaction_energy": 16,
      "barrier": 32,
      "error": 1
    },
    {
      "product": "CCN/C=C(\\C=S)CN.OO",
      "reaction_energy": 7,
      "barrier": 44,
      "error": 1
    },
    {
      "product": "C=C.N=C[C@H](CN)[C@@H](S)OO",
      "reaction_energy": 22,
      "barrier": 66,
      "error": 1,
      "type": "loss of ethylene"
    }
  ]
}

{
  "reactant": "CCc1ccccn1.CS",
  "reactions_kcal_mol": [
    {
      "product": "CCC1(SC)C=CCC=N1",
      "reaction_energy": 11,
      "barrier": 41,
      "error": 1,
      "type": "addition"
    },
    {
      "product": "CC[C@H]1C=C[C@H](SC)C=N1",
      "reaction_energy": 11,
      "barrier": 49,
      "error": 1,
      "type": "addition"
    },
    {
      "product": "CCC1=CC(SC)CC=N1",
      "reaction_energy": 8,
      "barrier": 57,
      "error": 1,
      "type": "addition"
    },
    {
      "product": "CCC1(SC)CC=CC=N1",
      "reaction_energy": 11,
      "barrier": 60,
      "error": 1,
      "type": "addition"
    },
    {
      "product": "CC[C@H]1N=CC=C[C@@H]1SC",
      "reaction_energy": 11,
      "barrier": 61,
      "error": 1,
      "type": "addition"
    },
    {
      "product": "CCC1=CCC=CN1SC",
      "reaction_energy": 18,
      "barrier": 65,
      "error": 1,
      "type": "addition"
    },
    {
      "product": "CCC1=NC(CS)C=CC1",
      "reaction_energy": 7,
      "barrier": 69,
      "error": 1,
      "type": "addition"
    }
  ]
}

{
  "reactant": "C=C(Br)[C@H]1C[C@]1(C)NS",
  "reactions_kcal_mol": [
    {
      "product": "C=C(C/C=C(\\C)Br)NS",
      "reaction_energy": -9,
      "barrier": 36,
      "error": 1
    },
    {
      "product": "C=C(Br)C(C)/C(C)=N/S",
      "reaction_energy": -16,
      "barrier": 64,
      "error": 2
    }
  ]
}

{
  "reactant": "C#CSCN[SiH3]",
  "reactions_kcal_mol": [
    {
      "product": "C=C=S.C=N[SiH3]",
      "reaction_energy": 12,
      "barrier": 31,
      "error": 1
    },
    {
      "product": "[SiH3]NCC=C=S",
      "reaction_energy": -13,
      "barrier": 37,
      "error": 1,
      "type": "[1,3] shift of a group"
    },
    {
      "product": "[C]1C[SiH2]NCS1",
      "reaction_energy": 1,
      "barrier": 44,
      "error": 1
    }
  ]
}

{
  "reactant": "CC[C@]1(C)N[C@H](C)N[C@H]1C",
  "reactions_kcal_mol": [
    {
      "product": "C/C=N\\[C@@H](C)[C@@](C)(N)CC",
      "reaction_energy": 10,
      "barrier": 67,
      "error": 1
    }
  ]
}